Computed barriers and reaction energies (gas phase, electronic energies; relative to separate molecules; machine-learned potential, ±0.9 kcal/mol)

reactant: C[c:3]1cn[cH:4]p1Cl.NB1ON[CH:2]=[CH:1]1
product: C[C@@:3]12C=N[C@@H:4](P1Cl)[C@H:2]1NOB(N)[C@H:1]12
bonds: formed C1-C3, C2-C4
reaction energy: -23.3 kcal/mol
barrier: 17.9 kcal/mol

reactant: Clp1cn[cH:4]c1[CH3:3].NB1ON[CH:2]=[CH:1]1
product: NB1ON[CH2:2][C@@H:1]1[C@@H:4]1N=CP(Cl)C1=[CH2:3]
bonds: broken C3-H5; formed C1-C4, C2-H5
reaction energy: -12.3 kcal/mol
barrier: 39.5 kcal/mol